Calculated reactions, lowest barriers found (electronic energies, gas phase; reactants and products apart; closed-shell steps only; machine-learned potential, ±3 kJ/mol)

reaction, reaction energy, barrier (kJ/mol)
C1=CPOC1.S[C@@]12C[C@@H](C1)P2>>S[C@@]12C[C@@H](C1)P2[C@H]1CCOP1,-124,157
C1=CPOC1.S[C@@]12C[C@@H](C1)P2>>C1C[C@H](S[C@@]23C[C@@H](C2)P3)PO1,-101,184
COC(N)(ON)N(C)O>>CNO.COC(=N)ON,45,199
COC(N)(ON)N(C)O>>CN(O)C(=N)ON.CO,48,232
COC(N)(ON)N(C)O>>CN(C)O.NOC(N)=O,-63,271
COC(N)(ON)N(C)O>>CON(C)C(N)(O)ON,-20,276
COC(N)(ON)N(C)O>>CN(O)C(N)=O.CON,-36,287
COC(N)(ON)N(C)O>>COC(N)(NO)N(C)O,1,394
C=C1CB1CC.CNPC(C)=O>>CCB1CC1CCNPC(C)=O,-127,311